Computed reactions, easiest found (electronic energies, gas phase; reactants and products apart; closed-shell steps only; machine-learned potential)

product, barrier, reaction energy (kcal/mol)

**C=COCC(N)(O)S**
C=COCC([NH3+])(O)[S-]	32.6 ± 0.6	13.3 ± 0.6  ([1,3] hydrogen shift)
C=COCC(N)=S.O	37.1 ± 0.6	-2.4 ± 0.6  (loss of water)
C=COCC(=N)O.S	37.8 ± 0.6	6.6 ± 0.6  (loss of hydrogen sulfide)
C=COCC(=O)S.N	37.9 ± 0.6	5.7 ± 0.6  (loss of ammonia)
C[C@H]1OC[C@@](N)(O)S1	42.4 ± 0.6	-18.6 ± 0.6
C[C@H]1OC[C@](N)(S)O1	49.8 ± 0.6	-14.5 ± 0.6
C=COCC(=N)S.O	58.7 ± 0.6	10.7 ± 0.6  (loss of water)
C[C@H]1N[C@@](O)(S)CO1	63.8 ± 0.6	-14.4 ± 0.6


**C/C=C1\CC(O)=C1C**
C=C(O)C(C)=C=CC	41.3 ± 0.3	4.8 ± 0.3  (ring opening)
C/C=C1\CC(=O)C1C	65.1 ± 0.3	-9.0 ± 0.3
C/C=C(\C)C(C)=C=O	72.6 ± 0.4	-11.6 ± 0.3
CCC1=C(C)C(=O)C1	73.5 ± 0.4	-14.1 ± 0.3  ([1,5] hydrogen shift)
C[C@H]1[C@H]2C=C(O)[C@@]12C	83.2 ± 2.0	21.7 ± 0.3
CCC1=CC(O)=C1C	83.4 ± 0.3	35.7 ± 0.3  ([1,3] hydrogen shift)
C=C=C(O)C/C=C\C	94.4 ± 2.0	15.9 ± 0.3


**C=C=C(CP)C(C)(O)OC**
C=P.CC#CC(C)(O)OC	45.0 ± 0.7	25.6 ± 0.7
C=C=C(CP)C(C)=O.CO	45.1 ± 0.7	6.8 ± 0.7  (loss of methanol)
C=C/C(CP)=C(/C)O.C=O	45.8 ± 0.7	1.1 ± 0.7  (loss of formaldehyde)
C=C=CCP.COC(C)=O	67.9 ± 0.7	-2.3 ± 0.7
C.C=C=C(CP)C(=O)OC	80.0 ± 0.7	-5.9 ± 0.7  (loss of methane)


**CC1C=C(Cl)C1.S=C1C[C@H]2O[C@@H]12**
C[C@@H]1C=C(Cl)[C@H]1[C@@]1(S)C[C@H]2O[C@H]21	15.2 ± 0.8	-26.4 ± 0.8  (addition)
C[C@@H]1C=C(Cl)[C@H]1S[C@@H]1C[C@H]2O[C@H]21	21.5 ± 0.8	-22.2 ± 0.8  (addition)


**C=C(NC(C)CO)C(=O)F**
C[C@H]1CO[C@](C)(C(=O)F)N1	55.3 ± 0.7	-7.3 ± 0.7
C[C@H](CO)/N=C1\C[C@@]1(O)F	68.0 ± 0.7	46.6 ± 0.7
C[C@H](CO)/N=C1\C[C@]1(O)F	71.2 ± 0.7	46.2 ± 0.7
C=C(NCC)C(=O)F.C=O	107.8 ± 0.7	20.8 ± 0.7  (loss of formaldehyde)


**CC1CC1C(=[OH+])[BH-](Cl)C=N**
C=N.C[C@H]1C[C@@H]1C(=O)BCl	32.7 ± 0.7	13.1 ± 0.7
CC1C/C1=C(\O)BC=N.Cl	54.3 ± 0.7	41.2 ± 0.7  (loss of hydrogen chloride)
CC(C)=CC(=[OH+])[BH-](Cl)C=N	58.1 ± 0.8	-4.1 ± 0.7


**CC(=O)/C(=C\Br)CN**
CC1(O)NC/C1=C/Br	54.6 ± 0.6	15.2 ± 0.6
C=N.CC(O)=C=CBr	55.7 ± 0.6	46.1 ± 0.6
C=N.CC(=O)/C=C/Br	75.1 ± 2.1	21.8 ± 0.6
CC(=O)C1(CBr)CN1	78.8 ± 0.6	5.4 ± 0.6
C=N.CC(=O)/C=C\Br	101.5 ± 0.6	24.3 ± 0.6


**CC=C=C(C(C)C)C(C)O**
CC=O.CCC#CC(C)C	42.6 ± 0.4	14.0 ± 0.4  (loss of acetaldehyde)
CC#C/C(=C\C)C(C)C.O	71.0 ± 0.6	10.1 ± 0.4  (loss of water)
C=CC(=C=CC)C(C)C.O	71.2 ± 0.4	11.9 ± 0.4  (loss of water)
CC=C=CC(C)C.CC=O	81.7 ± 0.4	15.2 ± 0.4  (loss of acetaldehyde)
C.CC=C=C(C=O)C(C)C	88.3 ± 0.4	6.5 ± 0.4  (loss of methane)